Calculated reactions, lowest barriers found (electronic energies, gas phase; reactants and products apart; ±3 kJ/mol)

reactant: C[C@H](S)[C@@H](F)OC#N
product: C/C(S)=C/F.N=C=O
barrier: 170 kJ/mol
reaction energy: -19 kJ/mol

reactant: C[C@H](S)[C@@H](F)OC#N
product: C[C@@H]1SC(=N)O[C@@H]1F
barrier: 219 kJ/mol
reaction energy: -94 kJ/mol

reactant: C[C@H](S)[C@@H](F)OC#N
product: C[C@@H]1SN[C]O[C@@H]1F
barrier: 248 kJ/mol
reaction energy: 105 kJ/mol

reactant: C[C@H](S)[C@@H](F)OC#N
product: C/C(S)=C\OC#N.F
barrier: 287 kJ/mol
reaction energy: 79 kJ/mol

reactant: C[C@H](S)[C@@H](F)OC#N
product: N=C1C[C@H](S)[C@@H](F)O1
barrier: 353 kJ/mol
reaction energy: -86 kJ/mol

reactant: C=C(C)NCC.C=CC(F)Br
product: CC/N=C(\C)C[C@H](C)[C@H](F)Br
barrier: 118 kJ/mol
reaction energy: -130 kJ/mol

reactant: C=C(C)NCC.C=CC(F)Br
product: CC/N=C(/C)CCCC(F)Br
barrier: 145 kJ/mol
reaction energy: -114 kJ/mol

reactant: C=C(C)NCC.C=CC(F)Br
product: CC/N=C(/C)C[C@H](C)[C@@H](F)Br
barrier: 145 kJ/mol
reaction energy: -119 kJ/mol

reactant: C=C(C)NCC.C=CC(F)Br
product: C=C(C)N(CC)[C@H](C)[C@H](F)Br
barrier: 236 kJ/mol
reaction energy: -71 kJ/mol

reactant: C=C(C)NCC.C=CC(F)Br
product: C=C(C)N(CC)[C@H](C)[C@@H](F)Br
barrier: 237 kJ/mol
reaction energy: -67 kJ/mol